Computed reactions, easiest found (gas phase, electronic energies; reactants and products apart)

product, reaction energy, barrier (eV)

COC(=S)[C@](C)(O)[C@@H](C)O
CO[C@]1(S)O[C@H](C)[C@@]1(C)O	+0.74 ± 0.03	2.27 ± 0.03
CO.C[C@@H](O)[C@@]1(C)OC1=S	+1.77 ± 0.03	3.16 ± 0.03
C=C(C(=S)OC)C(C)O.O	+0.85 ± 0.03	3.19 ± 0.03
C=CC(C)(O)C(=S)OC.O	+0.88 ± 0.03	3.43 ± 0.03
C=O.C[C@@H](O)[C@@](C)(O)C=S	+1.23 ± 0.03	3.47 ± 0.03
CC=O.COC(=S)C(C)O	+0.79 ± 0.03	3.82 ± 0.03
C#CC(N)CS.CC1CN=NS1
C=C([C@H](N)CS)N1N=C[C@@H](C)S1	-1.29 ± 0.04	1.64 ± 0.04
C[C@H]1C=NN(/C=C/[C@@H](N)CS)S1	-1.19 ± 0.04	1.86 ± 0.04
C[C@]1(C[C-]2[NH2+][C@H]2CS)CN=NS1	+0.82 ± 0.04	3.12 ± 0.09